Isomers by computed energy, kcal/mol (electronic energies, gas phase; best shapes found; ±0.7 kcal/mol)

C=N[C@H](C)C1=CCC[C@@H]1Cl < C=C=C1[C@@H](C)NC[C@@]1(C)Cl < C=C/C(=C(\C)N=C)C(C)Cl < C/C=N/CCC#CC(C)Cl < C=C=C([C@H](C)Cl)[C@@H](C)N=C < C=C1CN2[C@H](C)[C@@]12[C@H](C)Cl
0.0, 12.5, 16.4, 26.8, 29.7, 31.4

CS/C(Cl)=N\CCN=C=O < CS/C(Cl)=N\CCOC#N < CSCC/N=C(/Cl)OC#N < CSC(Cl)(OC#N)N1CC1 < C[N+]1(C([S-])(Cl)OC#N)CC1
0.0, 27.2, 32.1, 46.4, 63.0